Calculated relative energies of isomers, kcal/mol (gas phase, no zero-point energy; best shapes found)

isomer,energy
CC1=C[C@@H](S)[C@@H](N)N1,0.0
C/C(=C/C=S)NCN,6.5 ± 0.6
C/C(N)=C/C(S)C=N,9.3 ± 0.6
CC(=N)/C=C(/S)CN,11.9 ± 0.6
CC1=[NH+][C@H](N)[C@H]([S-])C1,17.1 ± 0.6
CC1=C[C-](S)C(N)[NH2+]1,46.6 ± 0.6

isomer,energy
OC1=C=CCO[SiH2]N1,0.0
O=C/C=C\C(O)=N\[SiH3],10.8 ± 0.6
O=CC=C=C(O)N[SiH3],32.0 ± 0.6
[O-]/C=C/C=C(\O)[NH+]=[SiH2],44.2 ± 2.1
O/C(=N\[SiH3])C1=CC1O,49.9 ± 0.6

isomer,energy
C[C@@H]1CS[C@]2(C)OPC[C@@H]12,0.0
C[C@@H]1CS[C@@]2(C)OPC[C@H]12,2.8 ± 0.7
CC1=C(C(C)CS)CPO1,4.0 ± 0.7
C[C@@H]1CS[C@]12CPO[C@@H]2C,5.9 ± 0.7
CC(=O)/C(=C\P)C(C)CS,23.7 ± 0.7
C=C=C(CPO)C(C)CS,31.9 ± 0.7
CC1=[O+][P-]C[C@@H]1[C@@H](C)CS,39.5 ± 2.1

isomer,energy
C[Si]1(C)C=CCC(C(F)F)C1,0.0
C[C@@H]1C=C[C@@H](C(F)F)[Si]1(C)C,4.1 ± 0.8
C[Si](C)(C)/C=C\C=C/C(F)F,19.0 ± 0.8
C[Si](C)(C)C/C=C\C=C(F)F,19.2 ± 0.8
C[Si](C)(C)/C=C\C(F)/C=C/F,29.4 ± 0.8
CC(/C=C\C=[Si](C)C)C(F)F,43.0 ± 0.8

isomer,energy
CC1=NC[C@H]2[C@@H]1C[C@@H]2C,0.0
C=NC(C)C(=C)/C=C/C,21.4 ± 0.6
C=N[C@@H](C)C1=C[C@@H](C)C1,30.0 ± 0.6

isomer,energy
CC#C/C=C(/C)CC,0.0
CC=C=C/C(C)=C/C,1.9 ± 0.3
CC=C=C/C(C)=C\C,2.0 ± 0.3
CC=C=CC1(C)CC1,12.9 ± 0.3
C=C=C=CC(C)CC,15.8 ± 0.3

isomer,energy
CC1=CC[C@@H](C)[C@H]1O,0.0
CC1(CO)C=CCC1,3.0 ± 0.3
CC1=CCCCOC1,12.8 ± 0.3
C/C(=C/O)[C@@H]1C[C@@H]1C,22.3 ± 0.3
C=CC/C=C(/C)CO,22.5 ± 0.3
C/C(=C/C1CC1)CO,28.6 ± 0.3

isomer,energy
COC(=O)/C(C)=C/CC(=O)O,0.0
COC(=O)[C@@]1(C)C=C[C@@H](O)O1,17.5 ± 0.5
COC(=O)/C(C)=C/C=C(O)O,18.2 ± 0.5
C=C(C(=O)OC)C1CC1(O)O,37.1 ± 0.4
C=C1[C@@H](CC(=O)O)[C@]1(O)OC,48.5 ± 0.4

isomer,energy
C=C(C)/N=C(\F)C=O,0.0
C=C(C)/N=C(/F)C=O,2.2 ± 0.6
C=C(C)N1OC=C1F,68.1 ± 0.6

isomer,energy
O=C1[NH2+][BH-]2C(C1=O)S2=S,0.0
O=C1C2[BH2-][S+]2SC12NO2,68.7 ± 0.7
[O+]#C[C@@H]1[BH2-]SS[C@]12NO2,72.4 ± 0.7
OC12C3[BH2-][S+]3SC13ON32,104.2 ± 0.7